Calculated reactions (electronic energies, gas phase; closed-shell steps only; ±0.7 kcal/mol)

Reactions of CC#CC1NC(=O)NC1=O

| product | barrier (kcal/mol) |
|---|---|
| CC#CC1NC(O)=NC1=O | 54.7 |
| CC#CC1N=C(O)NC1=O | 56.8 |
| CC#CC1NC(=O)N=C1O | 57.3 |
| C/C=C1\C2C(=O)NC(=O)N12 | 79.2 |
| CC#CC(N)C(=O)N=C=O | 87.1 |
| CC#CCNC(=O)N=C=O | 107.2 |

---

Reactions of O=C1NC(=O)C(Cc2ccccc2)N1

| product | barrier (kcal/mol) |
|---|---|
| O=C1NC(O)=NC1Cc1ccccc1 | 58.8 |
| O=C1N=C(O)C(Cc2ccccc2)N1 | 58.8 |
| O=C1NC(=O)N2[C@@H]1CC1=CC=CC[C@@H]12 | 87.8 |
| NC(Cc1ccccc1)C(=O)N=C=O | 90.6 |
| NC(=O)C(Cc1ccccc1)N=C=O | 92.1 |